Calculated reactions, lowest barriers found (gas phase, electronic energies; reactants and products apart; closed-shell steps only)

# CN1C[SiH2]1

| product | reaction energy (kcal/mol) | barrier (kcal/mol) |
|---|---|---|
| C[N+](C)=[SiH-] | -10.6 ± 0.3 | 26.7 ± 0.3 |
| C[NH+]1C[SiH-]1 | 6.5 ± 0.3 | 41.6 ± 0.3 |
| C=[N+](C)[SiH2-] | 14.0 ± 0.3 | 47.0 ± 0.3 |
| C=NC[SiH3] | -5.0 ± 0.3 | 48.9 ± 0.3 |
| C[NH+]1[CH-][SiH2]1 | 39.2 ± 0.3 | 60.1 ± 0.3 |


# CCO.NCS(=O)(=O)Cl

| product | reaction energy (kcal/mol) | barrier (kcal/mol) |
|---|---|---|
| CCOS(=O)(=O)CN.Cl | -8.6 ± 0.6 | 29.4 ± 0.7 |
| CCOS(=O)(O)(Cl)CN | 28.2 ± 0.6 | 37.6 ± 0.6 |
| C=N.CCOS(=O)O.Cl | 19.1 ± 0.7 | 51.4 ± 0.6 |
| NCS(=O)(O)(Cl)CCO | 38.4 ± 0.7 | 76.7 ± 0.7 |


# CN(C)C(=O)Cc1ccccc1

| product | reaction energy (kcal/mol) | barrier (kcal/mol) |
|---|---|---|
| CN(C)/C(O)=C\c1ccccc1 | 23.4 ± 0.8 | 58.8 ± 0.8 |
| CN(C)/C(O)=C/c1ccccc1 | 19.5 ± 0.8 | 64.9 ± 0.8 |
| CN(C)C1=C[C@H]2C=CC=C[C@@H]2O1 | 56.5 ± 0.8 | 100.0 ± 2.2 |
| CN(C)[C@H]1C=C2C=CC=C[C@H]2O1 | 48.5 ± 0.8 | 102.8 ± 0.8 |


# NOC(=S)Br.OC(=S)OCS

| product | reaction energy (kcal/mol) | barrier (kcal/mol) |
|---|---|---|
| NOC(S)(Br)SC(=O)OCS | -9.4 ± 0.8 | 14.9 ± 0.8 |
| NOC(Br)SSC(=O)OCS | -19.4 ± 0.8 | 35.8 ± 0.8 |
| NOC(=S)Br.O=C(S)OCS | -4.9 ± 0.8 | 37.7 ± 0.8 |
| NOC(S)(Br)SCOC(O)=S | -5.9 ± 0.8 | 41.2 ± 0.8 |


# C#N.CS(=O)(=O)Cl

| product | reaction energy (kcal/mol) | barrier (kcal/mol) |
|---|---|---|
| C=S(=O)(Cl)OC=N | 44.3 ± 0.5 | 55.3 ± 0.5 |
| CS(=O)(O)(Cl)C#N | 47.0 ± 0.5 | 57.1 ± 0.5 |


# CC(=O)OCN(C)C(=O)CO

| product | reaction energy (kcal/mol) | barrier (kcal/mol) |
|---|---|---|
| C=C=O.CN(CO)C(=O)CO | 37.6 ± 0.8 | 82.5 ± 0.8 |
| C=NC(=O)CO.C=O.CC=O | 66.2 ± 0.8 | 84.8 ± 0.8 |
| C=NCOC(C)=O.O[C]CO | 89.9 ± 0.8 | 105.3 ± 0.8 |